Easiest reactions found, calculated (electronic energies, gas phase; relative to separate molecules; products apart, ions in contact; closed-shell steps only)

product, barrier, reaction energy (kcal/mol)

N=C(Cl)C#CBr.c1ccoc1
ClC1=C=C(Br)[C@H]2OC=C[C@H]2N1	26.5 ± 0.8	-3.4 ± 0.8
Cl[C@]1(C#CBr)N[C@H]2C=C[C@@H]1O2	29.3 ± 0.8	1.2 ± 0.8
ClC1=C=C(Br)[C@H]2C=CO[C@H]2N1	32.7 ± 0.8	-7.3 ± 0.8
NC(Cl)=C=C(Br)c1ccoc1	39.4 ± 0.8	-30.8 ± 0.8
NNC(N)C1CCCC1
N.N/N=C/C1CCCC1	56.3 ± 0.6	6.2 ± 0.6
N[N-]C([NH3+])C1CCCC1	59.1 ± 0.6	57.3 ± 0.6
N.N=C(N)C1CCCC1	78.0 ± 0.7	-22.6 ± 0.6
C1CCCC1.N/C=N\N	89.2 ± 0.6	7.0 ± 0.6
CC(N)=C=C(O)B1CCC1
CC([NH3+])=C=C([O-])B1CCC1	41.1 ± 0.7	39.6 ± 0.7
CC(=N)/C=C(\O)B1CCC1	52.6 ± 0.7	-19.0 ± 0.7
CCC[B-](=C=C(C)N)C#[O+]	56.1 ± 0.7	-21.4 ± 0.7
B1CCC1.C=C(N)C#CO	64.5 ± 0.7	49.3 ± 0.7
C=C(S)[C@H]1C[C@]1(OC)SC
CO[C@]1(SC)C[C@@H]1C(C)=S	49.6 ± 0.7	-4.7 ± 0.7
C=C1S[C@H]1[C@@](C)(OC)SC	58.3 ± 0.7	-1.7 ± 0.7
CC/C(S)=C\CC(=O)SC	60.0 ± 2.1	-37.4 ± 0.7
C=C(S)C1C=C1SC.CO	78.2 ± 0.7	39.4 ± 0.7
C=C(S)C1C=C1OC.CS	81.1 ± 0.8	48.9 ± 0.7
CC(C)=C(F)C=O
C=C(C)/C(F)=C\O	34.5 ± 0.5	11.3 ± 0.5
CC1(C)OC=C1F	57.0 ± 0.5	27.9 ± 0.5
C=C(C)C(F)C=O	79.6 ± 0.5	4.4 ± 0.5
CC(C)=C=C=O.F	89.8 ± 0.5	23.8 ± 0.5
CC1=C(F)C(O)C1	95.5 ± 0.5	16.4 ± 0.5
CC1=C(C=O)C1.F	104.8 ± 0.5	43.3 ± 0.5
OC1=NCC12PC/C2=C\F
C=N/C(O)=C1\PC\C1=C/F	33.0 ± 0.7	-0.5 ± 0.7
O=C1N2C[C@]12[C@]1(CF)CP1	48.1 ± 0.7	19.1 ± 0.7
OC1=NCC2=[PH]1C/C2=C\F	55.5 ± 2.1	29.0 ± 0.7
OC1=NC[C@]12P1C[C@@]12CF	63.9 ± 2.1	-1.8 ± 0.7
O=C=NCC1PC/C1=C\F	74.3 ± 0.7	-23.1 ± 0.7
C[Si@H](CS)[C@@]1(C)CCCO1
C[Si@H]1OCCC[C@]1(C)CS	50.8 ± 0.7	-33.4 ± 0.7
C[C@@H]1CCCO[Si@]1(C)CS	53.2 ± 0.7	-43.1 ± 0.7
C/C(=C/CCO)[SiH](C)CS	63.5 ± 0.7	7.0 ± 0.7
C[Si@H](S)C[C@@]1(C)CCCO1	72.0 ± 2.1	-24.5 ± 0.7
CC[Si@H](S)[C@@]1(C)CCCO1	74.4 ± 0.7	-16.0 ± 0.7
CC1=[O+]CCC1.C[SiH2]C[S-]	80.7 ± 2.1	69.0 ± 2.1
C[C@@H](CCC=O)[Si@H](C)CS	83.0 ± 2.1	-0.1 ± 0.7
C.CC1(/[SiH]=C/S)CCCO1	90.8 ± 0.7	50.8 ± 0.7
C=[SiH]C1(C)CCCO1.CS	100.7 ± 0.7	55.0 ± 0.7
OC1(P)CC[BH2-][NH2+]1
OC1(P)CCBN1.[H][H]	35.9 ± 0.5	-3.7 ± 0.5
O.PC1=[NH+][BH2-]CC1	45.4 ± 0.5	3.8 ± 0.5
CC[BH2-][NH2+]C(O)=P	80.3 ± 0.5	12.3 ± 0.5
C=C[C@]1(C)C[C@H]1C#N
C=CC(=C)CC=C=N	52.0 ± 0.6	19.9 ± 0.6
C=C(C#N)/C(C)=C\C	70.5 ± 0.6	-7.5 ± 0.6
C=C=C(C)CC=C=N	77.7 ± 0.6	32.3 ± 0.6
C=C1OCC1(NN)SSC
C=C(N)OCC(=N)SSC	60.8 ± 0.7	-37.5 ± 0.7
CSS[C@]12CO[C@@]1(C)N2N	64.9 ± 0.7	9.9 ± 0.7
CC(=O)C([SiH3])Br
C/C(=C\Br)O[SiH3]	28.8 ± 0.5	-9.1 ± 0.4
C/C(=C/Br)O[SiH3]	34.4 ± 0.5	-9.2 ± 0.4
CC(=O)C[SiH2]Br	55.4 ± 0.4	-38.7 ± 0.4
CC(=[OH+])C([SiH2-])Br	56.6 ± 0.5	42.0 ± 0.5
C/C(O)=C(/[SiH3])Br	57.9 ± 0.4	7.5 ± 0.4
C[C@]1(Br)O[C@@H]1[SiH3]	63.9 ± 0.4	27.0 ± 0.4
C=C(O)C([SiH3])Br	69.7 ± 0.4	11.2 ± 0.4
CC1=C(O)N1O
CC1=NC1=O.O	12.2 ± 0.4	-53.0 ± 0.5
CC1=NC1(O)O	15.5 ± 0.4	-61.5 ± 0.5
C/C([C]O)=N/O	32.1 ± 0.4	-4.3 ± 0.4
CC(=C=O)NO	50.1 ± 0.5	-35.0 ± 0.4